Lowest calculated barriers found (electronic energies, gas phase; reactants and products apart; closed-shell steps only; ±0.6 kcal/mol)

Reactant: C/C=C(/[BH2-][N+]1=CCC=NC1)OC
Product: C#[N+][BH2-]/C(=C/C)OC.C=CN=C
Barrier: 69.0 kcal/mol
Reaction energy: +48.8 kcal/mol

Reactant: CNN(C)C=S.O=C1CNSN1
Product: CNN(C)C(S)OC1=NSNC1
Barrier: 20.1 kcal/mol
Reaction energy: +6.7 kcal/mol

Reactant: CCC(F)=C=CN
Product: CCC#CC=N.F
Barrier: 32.6 kcal/mol
Reaction energy: +8.6 kcal/mol

Reactant: CCC(F)=C=CN
Product: C=C.NCC#CF
Barrier: 71.0 kcal/mol
Reaction energy: +49.0 kcal/mol

Reactant: CNC(=O)C(O)N(C)O
Product: CNC(=O)C=O.CNO
Barrier: 34.2 kcal/mol
Reaction energy: +19.3 kcal/mol

Reactant: CNC(=O)C(O)N(C)O
Product: CNC(=O)C([O-])[NH+](C)O
Barrier: 41.5 kcal/mol
Reaction energy: +9.6 kcal/mol

Reactant: CNC(=O)C(O)N(C)O
Product: C/N=C(/O)C(O)N(C)O
Barrier: 48.7 kcal/mol
Reaction energy: +18.0 kcal/mol

Reactant: CNC(=O)C(O)N(C)O
Product: C=NC(O)C(=O)NC.O
Barrier: 58.4 kcal/mol
Reaction energy: -23.4 kcal/mol

Reactant: CNC(=O)C(O)N(C)O
Product: CN/C(O)=C\O.CN=O
Barrier: 58.6 kcal/mol
Reaction energy: +56.9 kcal/mol

Reactant: CNC(=O)C(O)N(C)O
Product: C/N=C(/O)C(=O)NC.O
Barrier: 67.7 kcal/mol
Reaction energy: -29.0 kcal/mol

Reactant: CNC(=O)C(O)N(C)O
Product: CN/C(O)=C(\O)N(C)O
Barrier: 74.6 kcal/mol
Reaction energy: +28.2 kcal/mol